Computed reactions, easiest found (gas phase, electronic energies; reactants and products apart; closed-shell steps only)

Start: C=C(C)C(=O)/C(F)=C(\O)S

| product | barrier (kJ/mol) | reaction energy (kJ/mol) | kind |
|---|---|---|---|
| C=C(C)/C(O)=C(\F)C(=O)S | 6 ± 3 | -24 ± 3 | [1,5] hydrogen shift |
| CC1(C)C(=O)C1(F)C(O)=S | 247 ± 3 | 97 ± 3 |  |
| C=C(C)C(=O)C(F)=C=O.S | 268 ± 3 | 129 ± 3 | loss of hydrogen sulfide |
| CC1COC(S)=C(F)C1=O | 282 ± 3 | -20 ± 3 |  |

Start: CC(O)/C=C/F.N#COC(S)S

| product | barrier (kJ/mol) | reaction energy (kJ/mol) | kind |
|---|---|---|---|
| C[C@H](O)C[C@H](F)S[C@@H](S)OC#N | 190 ± 4 | -101 ± 4 | addition |

Start: C=C(C)C1=N[C@H](O)[C@H]1C(C)C

| product | barrier (kJ/mol) | reaction energy (kJ/mol) | kind |
|---|---|---|---|
| C=C(C)C(=C\C(C)C)/N=C/O | 128 ± 3 | -33 ± 3 | ring opening |
| C[C@@H]1CC(C)(C)C2=N[C@H](O)[C@H]21 | 285 ± 9 | -1 ± 3 |  |
| C=C(C)C#N.CC(C)/C=C/O | 297 ± 3 | 22 ± 3 | retro-[2+2] cycloaddition |
| C=C(C)C1=C(C(C)C)C=N1.O | 326 ± 3 | 198 ± 3 | loss of water |

Start: C=C/C(CN)=N\O

| product | barrier (kJ/mol) | reaction energy (kJ/mol) | kind |
|---|---|---|---|
| C/C=C(/CN)N=O | 156 ± 2 | 54 ± 2 | [1,5] hydrogen shift |

Start: COC(=O)OCOF

| product | barrier (kJ/mol) | reaction energy (kJ/mol) | kind |
|---|---|---|---|
| COC(=O)OC=O.F | 175 ± 2 | -324 ± 2 | loss of hydrogen fluoride |
| COC(=O)OC(O)F | 196 ± 3 | -369 ± 2 |  |
| COC(=O)OOCF | 249 ± 2 | -69 ± 2 |  |
| C=O.COC(=O)OF | 268 ± 2 | 99 ± 2 | loss of formaldehyde |

Start: CC#COC(C)(C)CC

| product | barrier (kJ/mol) | reaction energy (kJ/mol) | kind |
|---|---|---|---|
| C=C(C)CC.CC=C=O | 138 ± 2 | -34 ± 2 |  |
| CC=C(C)C.CC=C=O | 141 ± 2 | -38 ± 2 |  |
| C=C(C)CC.CC#CO | 220 ± 2 | 88 ± 2 |  |
| CCC(C)(C)C(C)=C=O | 261 ± 8 | -133 ± 2 | [1,3] shift of a group |

Start: C/C=C(/P)ONC

| product | barrier (kJ/mol) | reaction energy (kJ/mol) | kind |
|---|---|---|---|
| C=N.CCC(=O)P | 112 ± 2 | -119 ± 2 |  |
| CC=C=P.CNO | 258 ± 2 | 101 ± 2 |  |
| CCC(=P)ONC | 259 ± 2 | -22 ± 2 | [1,3] hydrogen shift |

Start: C#C[C@](C)(CC)[C@H](C)[C@H](C)Cl

| product | barrier (kJ/mol) | reaction energy (kJ/mol) | kind |
|---|---|---|---|
| C=C.C=C=C(C)[C@H](C)[C@H](C)Cl | 235 ± 3 | 88 ± 3 | loss of ethylene |
| C/C=C(/C)Cl.C=C=C(C)CC | 245 ± 3 | 68 ± 3 |  |
| C=C=C(C)CC.C=CC(C)Cl | 246 ± 3 | 83 ± 3 |  |
| C#C.C=C(CC)[C@H](C)[C@H](C)Cl | 432 ± 3 | 103 ± 3 | loss of acetylene |
| C#C.C/C=C(/C)[C@H](C)[C@H](C)Cl | 443 ± 3 | 96 ± 3 | loss of acetylene |